Lowest calculated barriers found (gas phase, electronic energies; relative to separate molecules; products apart, ions in contact; closed-shell steps only)

O=C(Br)N1SC2BN21
1. O=C(Br)n1n[bH-]c[s+]1; activation energy 4.6 ± 0.6 kcal/mol, ΔE = -61.9 ± 0.6 kcal/mol  (ring opening)
2. S=CN1BOC(Br)=N1; activation energy 32.0 ± 2.1 kcal/mol, ΔE = -103.6 ± 0.6 kcal/mol


C#CSNC.C/C=C(\S)CBr
1. C=C(SNC)C(C)C(=S)CBr; activation energy 19.8 ± 0.8 kcal/mol, ΔE = -38.5 ± 0.8 kcal/mol  (addition)
2. CNS/C=C/C(C)C(=S)CBr; activation energy 25.3 ± 0.8 kcal/mol, ΔE = -37.2 ± 0.8 kcal/mol  (addition)


CC(C)([SiH3])P.CN/C=C/CS
1. CNC(CCS)[SiH2]C(C)(C)P; activation energy 58.5 ± 0.8 kcal/mol, ΔE = -21.1 ± 0.8 kcal/mol  (addition)
2. C[NH2+][CH-][C@@H](CS)C[C@@](C)([SiH3])P; activation energy 78.6 ± 0.8 kcal/mol, ΔE = 43.2 ± 0.8 kcal/mol  (addition)
3. C.CC(C)(P)[SiH2]N/C=C/CS; activation energy 84.6 ± 0.8 kcal/mol, ΔE = -30.9 ± 0.8 kcal/mol


C=C1C2=CO[C@@H]1S[C@H]2C
1. C=C(C=S)/C(C=O)=C\C; activation energy 8.0 ± 0.6 kcal/mol, ΔE = -42.5 ± 0.7 kcal/mol
2. C=CSC1OC=C=C1C; activation energy 55.4 ± 0.8 kcal/mol, ΔE = 15.6 ± 0.6 kcal/mol
3. C=CSC1OC=CC1=C; activation energy 73.1 ± 2.1 kcal/mol, ΔE = -36.6 ± 0.6 kcal/mol


N#CC1(N)CCB1C[SiH3]
1. N#CC1=[NH+][BH-](C[SiH3])CC1; activation energy 45.2 ± 0.6 kcal/mol, ΔE = -15.7 ± 0.6 kcal/mol


C[C@@H]1C=N[C@H](C)[C@@H]1F
1. C=C[C@H](F)[C@H](C)C=N; activation energy 73.3 ± 0.6 kcal/mol, ΔE = 18.2 ± 0.6 kcal/mol
2. C[C-]1[NH+]=C[C@@H](C)[C@H]1F; activation energy 74.1 ± 0.6 kcal/mol, ΔE = 34.4 ± 0.6 kcal/mol  ([1,2] hydrogen shift)
3. C[C@@H]1[C]N[C@H](C)[C@@H]1F; activation energy 78.0 ± 0.6 kcal/mol, ΔE = 33.0 ± 0.6 kcal/mol  ([1,2] hydrogen shift)
4. C[C@@H]1C=N[C@](C)(F)C1; activation energy 78.4 ± 0.6 kcal/mol, ΔE = -6.1 ± 0.6 kcal/mol
5. [C-]#[N+][C@H](C)[C@H](F)CC; activation energy 79.7 ± 0.6 kcal/mol, ΔE = 16.2 ± 0.6 kcal/mol


CC[C@@H](C)[C@](C)([SiH3])C=N
1. C=C([SiH3])C(C)CC.C=N; activation energy 88.4 ± 2.1 kcal/mol, ΔE = 25.9 ± 0.6 kcal/mol
2. C#N.CC[C@@H](C)[C@H](C)[SiH3]; activation energy 98.8 ± 0.7 kcal/mol, ΔE = 9.4 ± 0.6 kcal/mol  (loss of hydrogen cyanide)


NC(F)/C=C(\S)NCS
1. F.N/C=C/C(=S)NCS; activation energy 13.1 ± 0.6 kcal/mol, ΔE = -5.0 ± 0.6 kcal/mol  (loss of hydrogen fluoride)
2. F.N/C=C\C(=S)NCS; activation energy 18.2 ± 0.6 kcal/mol, ΔE = -11.1 ± 0.6 kcal/mol  (loss of hydrogen fluoride)
3. NC(F)C/C(S)=[NH+]\C[S-]; activation energy 25.8 ± 0.6 kcal/mol, ΔE = 21.5 ± 0.6 kcal/mol  ([1,5] hydrogen shift)
4. F.N=C/C=C(\S)NCS; activation energy 37.6 ± 0.7 kcal/mol, ΔE = 13.2 ± 0.6 kcal/mol  (loss of hydrogen fluoride)
5. NC(F)C/C(S)=N/CS; activation energy 55.7 ± 0.6 kcal/mol, ΔE = -6.0 ± 0.6 kcal/mol  ([1,3] hydrogen shift)


C#CCOC=N.C=C(Br)C#CS
1. C#CCOC=[NH2+].C=C(Br)C#C[S-]; activation energy -0.3 ± 0.8 kcal/mol, ΔE = -2.2 ± 0.8 kcal/mol  (hydrogen transfer between molecules)
2. C=C(Br)C(=C=S)/C=C/COC=N; activation energy 19.1 ± 0.8 kcal/mol, ΔE = -56.5 ± 0.8 kcal/mol  (addition)
3. C#CCOC1NCC(Br)=C=C1S; activation energy 31.7 ± 0.9 kcal/mol, ΔE = -5.4 ± 0.8 kcal/mol  ([4+2] cycloaddition)
4. N=COCC1=CCC(Br)=C=C1S; activation energy 32.0 ± 0.9 kcal/mol, ΔE = -40.5 ± 0.8 kcal/mol  ([4+2] cycloaddition)
5. C#CCOC(=N)C(S)=C=C(C)Br; activation energy 54.4 ± 0.8 kcal/mol, ΔE = -30.6 ± 0.8 kcal/mol  (addition)


COC1(S)COCCS1
1. COC(=S)COCCS; activation energy 39.8 ± 0.6 kcal/mol, ΔE = 5.8 ± 0.7 kcal/mol
2. CO.S=C1COCCS1; activation energy 41.4 ± 0.6 kcal/mol, ΔE = 11.0 ± 0.7 kcal/mol  (loss of methanol)
3. CO/C(S)=C\OCCS; activation energy 68.0 ± 0.6 kcal/mol, ΔE = 20.4 ± 0.7 kcal/mol
4. CO[C-]1COCCS[SH+]1; activation energy 68.5 ± 0.7 kcal/mol, ΔE = 49.4 ± 0.7 kcal/mol  ([1,2] shift of a group)
5. C=CSC(S)(CO)OC; activation energy 82.2 ± 0.6 kcal/mol, ΔE = 13.5 ± 0.7 kcal/mol
6. [CH2-][OH+]CCSC(=S)OC; activation energy 85.8 ± 0.7 kcal/mol, ΔE = 85.0 ± 0.6 kcal/mol
7. CO[C@@H](S)[C@H]1OCCS1; activation energy 92.3 ± 0.6 kcal/mol, ΔE = 0.2 ± 0.6 kcal/mol


C=C(OC)ON.C=NC1=CCN1
1. CO[C@@]1(ON)CN=C2NC[C@@H]2C1; activation energy 25.4 ± 0.8 kcal/mol, ΔE = -56.0 ± 0.8 kcal/mol  ([4+2] cycloaddition)
2. COC(=O)CC1CN/C1=N\CN; activation energy 26.9 ± 2.2 kcal/mol, ΔE = -107.2 ± 0.8 kcal/mol
3. C=C(ON)OCC/N=C1\CCN1; activation energy 49.4 ± 0.9 kcal/mol, ΔE = -40.5 ± 0.8 kcal/mol  (addition)


NCS/C=C\CO
1. C=N.OCCC=S; activation energy 41.3 ± 0.5 kcal/mol, ΔE = 20.6 ± 0.5 kcal/mol
2. NCOC/C=C\S; activation energy 43.7 ± 0.5 kcal/mol, ΔE = 4.0 ± 0.5 kcal/mol
3. C=N.OC/C=C\S; activation energy 50.1 ± 0.5 kcal/mol, ΔE = 23.3 ± 0.5 kcal/mol
4. C=CC(O)SCN; activation energy 65.2 ± 0.5 kcal/mol, ΔE = -0.5 ± 0.5 kcal/mol  ([1,3] shift of a group)
5. NCSCC1CO1; activation energy 72.0 ± 0.5 kcal/mol, ΔE = 10.4 ± 0.5 kcal/mol